Lowest calculated barriers found (gas phase, no zero-point energy; reactants and products apart; closed-shell steps only; from a machine-learned potential)

C#N.CC(=O)NF
* C/C(=N/F)OC=N, activation energy 35.1 ± 0.6 kcal/mol; ΔE = -1.7 ± 0.5 kcal/mol  (addition)
* C/C(O)=N/F.[C-]#[NH+], activation energy 44.9 ± 0.5 kcal/mol; ΔE = +12.2 ± 0.5 kcal/mol
* C=C(NF)OC=N, activation energy 46.0 ± 0.5 kcal/mol; ΔE = +12.4 ± 0.5 kcal/mol  (addition)
* CC(=O)N(F)C=N, activation energy 59.9 ± 0.5 kcal/mol; ΔE = -10.2 ± 0.5 kcal/mol  (addition)

CC(=O)N[SiH3].c1ccoc1
* CC(=O)N[SiH2]C1C=CCO1, activation energy 36.7 ± 0.7 kcal/mol; ΔE = -7.9 ± 0.7 kcal/mol  (addition)
* C=C(N[SiH3])OC1C=COC1, activation energy 53.9 ± 0.7 kcal/mol; ΔE = +25.9 ± 0.7 kcal/mol  (addition)
* C=C(N[SiH3])OC1CC=CO1, activation energy 54.5 ± 0.7 kcal/mol; ΔE = +20.4 ± 0.7 kcal/mol  (addition)
* C/C(=N/[SiH3])OC1C=COC1, activation energy 55.7 ± 0.7 kcal/mol; ΔE = +21.6 ± 0.7 kcal/mol  (addition)
* C/C(=N/[SiH3])OC1CC=CO1, activation energy 57.7 ± 0.7 kcal/mol; ΔE = +14.6 ± 0.7 kcal/mol  (addition)
* CC(=O)N([SiH3])C1C=CCO1, activation energy 60.3 ± 0.7 kcal/mol; ΔE = +0.4 ± 0.7 kcal/mol  (addition)
* O=C(CC1C=CCO1)N[SiH3], activation energy 61.4 ± 0.7 kcal/mol; ΔE = -5.2 ± 0.7 kcal/mol  (addition)

CSOCON.O=CC1(Br)C=C1
* NOCOSCC1(C(O)Br)C=C1, activation energy 60.3 ± 0.8 kcal/mol; ΔE = -15.6 ± 0.8 kcal/mol

C/C=C/C(N)(Cl)CCCl
* C/C=C/C(=N)CCCl.Cl, activation energy 21.9 ± 0.7 kcal/mol; ΔE = +14.6 ± 0.6 kcal/mol  (loss of hydrogen chloride)
* C=CCl.CC/C=C(\N)Cl, activation energy 69.4 ± 0.6 kcal/mol; ΔE = +29.7 ± 0.6 kcal/mol
* C=CC(N)(Cl)/C=C/C.Cl, activation energy 69.7 ± 0.7 kcal/mol; ΔE = +20.9 ± 0.6 kcal/mol  (loss of hydrogen chloride)
* C=C/C=C(\Cl)CCCl.N, activation energy 82.5 ± 0.7 kcal/mol; ΔE = +17.6 ± 0.6 kcal/mol  (loss of ammonia)

CNC.CS(=O)(=O)CC(N)=O
* CN(C)S(C)(=O)(O)CC(N)=O, activation energy 55.0 ± 0.8 kcal/mol; ΔE = +51.1 ± 0.8 kcal/mol  (addition)

C/N=C/C(C)C(=N)Br
* Br.C/N=C/C(C)C#N, activation energy 35.4 ± 0.6 kcal/mol; ΔE = +6.0 ± 0.6 kcal/mol  (loss of hydrogen bromide)
* CN/C=C(/C)C(=N)Br, activation energy 58.5 ± 0.6 kcal/mol; ΔE = -5.5 ± 0.6 kcal/mol  ([1,3] hydrogen shift)
* C=N[C@@H]1[C@@H](C)[C@]1(N)Br, activation energy 63.0 ± 0.6 kcal/mol; ΔE = +17.2 ± 0.6 kcal/mol
* C/N=C/C(C)=C(\N)Br, activation energy 64.5 ± 0.6 kcal/mol; ΔE = -1.4 ± 0.6 kcal/mol  ([1,3] hydrogen shift)
* C/N=C/[C@@]1(C)N[C@H]1Br, activation energy 77.9 ± 2.1 kcal/mol; ΔE = +18.6 ± 0.6 kcal/mol
* C/N=C(\Br)C(C)C=N, activation energy 78.1 ± 0.6 kcal/mol; ΔE = +0.2 ± 0.6 kcal/mol